Easiest reactions found, calculated (gas phase, no zero-point energy; products apart; closed-shell steps only)

product, reaction energy, barrier (kcal/mol)

# COCCS(=O)(=O)O
COCC=S(=O)(O)O	+48.5 ± 0.6	71.2 ± 0.6  ([1,3] hydrogen shift)
COCC=S(=O)=O.O	+46.4 ± 0.6	72.5 ± 0.6  (loss of water)
CC[O+](C)S(=O)(=O)[O-]	+12.7 ± 0.6	76.4 ± 0.6
COC(C)OS(=O)O	+7.3 ± 0.6	81.3 ± 0.6
# N#C[C@@]1(N)CN2C[C@H]2O1
N#CC(=N)CN1CC1O	+8.4 ± 0.6	57.7 ± 0.6
CN1CC1OC(=N)C#N	+11.4 ± 0.7	103.7 ± 2.3
# C=CC(C)(CS)ON
C/C=C(/C)ON.C=S	+26.1 ± 0.6	39.1 ± 0.6
C=C/C(C)=C\S.[NH3+][O-]	+37.8 ± 0.6	45.2 ± 0.6
C/C=C(/C)CS.N=O	+24.7 ± 0.6	47.9 ± 0.6
C=CC(C)ON.C=S	+29.3 ± 0.6	78.4 ± 0.6
# C#CC#CCC=C
C1=C=C2CC2CC=1	+52.5 ± 0.3	55.9 ± 0.3
C=C=C=C1CC1=C	+20.9 ± 0.3	94.9 ± 2.0
# C/C=C(/Br)C#CC(C)=O
C=CC(Br)=C=CC(C)=O	+0.1 ± 0.6	46.5 ± 0.6  ([1,5] hydrogen shift)
CCC(Br)=C=C1CC1=O	+33.2 ± 0.6	80.3 ± 0.6
# CCC1(Cl)[BH2-][N+](N)=C1C
C=C.CC1=C(Cl)[BH2-][NH+]1N	+40.2 ± 0.6	66.7 ± 0.7  (loss of ethylene)
BC(Cl)(C#[N+][NH-])CC.C	+60.3 ± 0.6	98.0 ± 0.6  (loss of methane)
# CC(C)=C(C)[C@]12C[C@H]1C2
C=CC(=C)C(C)=C(C)C	-25.3 ± 0.4	39.3 ± 2.0
C=C(C)C(C)=C1CCC1	-18.7 ± 0.4	59.9 ± 0.4
C/C(=C1/C=CC1)C(C)C	-15.3 ± 0.4	62.5 ± 0.4
# CC(Cl)/C(O)=C/C=C=N
CC(Cl)C(=O)/C=C\C=N	-13.2 ± 0.6	31.9 ± 0.6  ([1,5] hydrogen shift)